Easiest reactions found, calculated (gas phase, electronic energies; products apart; machine-learned potential, ±0.5 kcal/mol)

reaction, barrier, reaction energy (kcal/mol)
C=C(CO)SCP -> C=P.CC(=S)CO | 32.8 | +16.6
C=C(CO)SCP -> OCC1CPCS1 | 52.2 | -24.2
C=C(CO)SCP -> CC1(SCP)CO1 | 61.4 | +8.5